Calculated reaction path (electronic energies, gas phase; ±3 kJ/mol)

CC(O)(CF)/N=N\C#N → CC(=O)CF.N#N.[C-]#[NH+]

Reactant (Å):
C 0.6 -0.2 -1.3
C 0.2 -0.2 0.2
O -1.1 -0.7 0.4
C 1.1 -1.1 1.0
F 0.8 -1.0 2.3
N 0.3 1.2 0.7
N -0.6 2.0 0.6
C -1.8 1.7 0.1
N -2.8 1.7 -0.5
H 0.6 -1.2 -1.7
H -0.1 0.4 -1.9
H 1.6 0.3 -1.4
H -1.7 -0.5 -0.4
H 1.1 -2.1 0.6
H 2.1 -0.7 0.9

Transition state (Å), 78 kJ/mol above it:
C 0.5 -0.1 -1.2
C 0.1 -0.3 0.2
O -1.1 -0.7 0.5
C 1.1 -1.1 1.0
F 0.8 -1.0 2.3
N 0.3 1.2 0.8
N -0.3 2.2 0.8
C -2.0 1.8 -0.3
N -2.7 1.2 -1.1
H 0.5 -1.1 -1.7
H -0.2 0.5 -1.7
H 1.5 0.3 -1.4
H -1.7 -0.2 -0.1
H 1.1 -2.1 0.7
H 2.1 -0.7 0.9

Product (Å), at -198 kJ/mol:
C 0.5 -0.4 -1.3
C 0.1 -0.8 0.1
O -1.0 -0.6 0.6
C 1.1 -1.6 0.9
F 0.7 -2.0 2.1
N 0.9 2.1 1.0
N 0.6 3.1 1.4
C -3.1 2.3 -1.0
N -2.6 1.4 -0.5
H 0.5 -1.3 -1.9
H -0.3 0.3 -1.7
H 1.4 0.0 -1.3
H -2.1 0.6 -0.1
H 1.4 -2.5 0.4
H 2.0 -0.9 1.0

Bond lengths, start to saddle to product (Å; atoms in order): C2–N6 1.50, 1.65, 3.17; O3–H13 0.96, 0.98, 1.79; N7–C8 1.39, 2.05, 4.48; N9–H13 2.52, 2.00, 1.02